Isomers by computed energy, kcal/mol (electronic energies, gas phase; best shapes found; ±0.5 kcal/mol)

O=C(S)/C(Cl)=C/O  0.0
O/C=C(\Cl)C(O)=S  1.7
O=C/C(Cl)=C(\O)S  2.2
OC1=C(Cl)C(O)S1  20.1